Calculated reaction path (gas phase, electronic energies; ±0.6 kcal/mol)

C#C[C@H]1CC(=C)[C@H](C)S1 → C#CC(=S)C/C(C)=C/C

Reactant (Å):
C -0.497 -3.341 -2.256
C -0.092 -2.403 -1.615
C 0.387 -1.261 -0.854
C -0.276 0.065 -1.249
C -0.076 0.979 -0.080
C 0.458 2.197 -0.148
C -0.479 0.285 1.192
C 0.107 0.848 2.471
S 0.032 -1.461 0.940
H -0.861 -4.169 -2.811
H 1.467 -1.176 -0.972
H -1.341 -0.118 -1.407
H 0.149 0.459 -2.170
H 0.743 2.626 -1.099
H 0.614 2.799 0.735
H -1.569 0.285 1.258
H -0.179 0.235 3.324
H -0.264 1.859 2.648
H 1.194 0.873 2.415

Transition state (Å), 71.1 kcal/mol above it:
C 0.543 -2.786 -2.863
C 0.274 -2.198 -1.843
C -0.063 -1.460 -0.645
C -0.998 -0.222 -0.817
C -0.319 0.754 0.095
C 1.047 0.880 -0.308
C -0.803 1.029 1.329
C -0.090 1.755 2.418
S -0.343 -2.385 0.780
H 0.780 -3.329 -3.743
H 0.949 -0.787 -0.386
H -2.018 -0.462 -0.532
H -0.973 0.107 -1.857
H 1.278 0.939 -1.363
H 1.819 1.216 0.372
H -1.814 0.703 1.545
H -0.031 1.126 3.307
H -0.637 2.654 2.700
H 0.918 2.048 2.134

Product (Å), at +13.0 kcal/mol:
C 0.891 -2.549 -2.610
C 0.189 -2.282 -1.662
C -0.660 -1.939 -0.572
C -1.211 -0.527 -0.556
C -0.288 0.425 0.171
C 1.054 0.650 -0.462
C -0.707 0.994 1.309
C 0.047 1.948 2.180
S -0.991 -3.023 0.598
H 1.517 -2.806 -3.429
H 1.672 -0.247 -0.399
H -2.177 -0.549 -0.058
H -1.344 -0.196 -1.589
H 0.939 0.878 -1.522
H 1.596 1.467 0.005
H -1.705 0.741 1.651
H 0.057 1.587 3.209
H -0.438 2.925 2.191
H 1.078 2.085 1.865

Changing bonds at start, saddle and product (Å; atoms numbered as listed): C3–H11 1.09, 1.24, 2.89; C7–S9 1.84, 3.49, 4.09; C6–H11 3.62, 1.67, 1.09


CN/C(O)=C(/O)S → C[NH2+]/C([O-])=C(/O)S ([1,3] hydrogen shift)

Reactant (Å):
C 1.858 0.197 0.749
N 1.019 0.023 -0.440
C -0.281 -0.407 -0.171
O -0.388 -1.725 0.207
C -1.418 0.298 -0.266
O -2.649 -0.292 -0.138
S -1.429 2.029 -0.497
H 1.878 -0.734 1.312
H 1.489 0.989 1.405
H 2.872 0.430 0.438
H 0.979 0.878 -0.976
H 0.333 -2.194 -0.224
H -2.492 -1.228 0.031
H -1.942 2.028 -1.737

Transition state (Å), 35.0 kcal/mol above it:
C 1.735 0.357 0.652
N 1.001 -0.261 -0.461
C -0.396 -0.633 -0.214
O -0.314 -1.948 -0.212
C -1.454 0.174 -0.060
O -2.701 -0.365 0.152
S -1.338 1.912 -0.033
H 1.560 -0.244 1.540
H 1.383 1.371 0.821
H 2.795 0.364 0.418
H 1.131 0.245 -1.330
H 0.924 -1.512 -0.494
H -2.587 -1.323 0.136
H -1.909 2.157 -1.223

Product (Å), at +13.8 kcal/mol:
C 1.760 -0.093 0.884
N 0.924 -0.081 -0.337
C -0.486 -0.603 -0.049
O -0.528 -1.771 0.378
C -1.480 0.295 -0.294
O -2.780 -0.108 -0.061
S -1.251 1.948 -0.774
H 1.635 -1.067 1.344
H 1.387 0.682 1.547
H 2.797 0.093 0.626
H 0.829 0.858 -0.735
H 1.319 -0.711 -1.031
H -2.706 -1.013 0.271
H -1.591 1.865 -2.076

Changing bonds at start, saddle and product (Å; atoms numbered as listed): O4–H12 0.96, 1.34, 2.55; N2–H12 2.33, 1.25, 1.02